Calculated start, saddle point and product (gas phase, no zero-point energy; ±2 kJ/mol)

CCC/C(=C/P)C(=S)Cl → CCC/C(C=P)=C(/S)Cl ([1,5] hydrogen shift)

19
reactant, positions in Å
C -0.22 2.22 1.89
C -0.32 1.39 0.62
C 0.35 0.03 0.78
C 0.31 -0.82 -0.48
C -0.81 -1.43 -0.87
P -1.21 -2.27 -2.43
C 1.58 -0.90 -1.23
S 2.51 -2.19 -1.38
Cl 2.05 0.65 -1.91
H 0.83 2.41 2.15
H -0.70 3.19 1.77
H -0.68 1.72 2.73
H 0.14 1.92 -0.21
H -1.37 1.23 0.36
H 1.39 0.17 1.10
H -0.14 -0.53 1.58
H -1.68 -1.30 -0.22
H -1.38 -3.57 -1.89
H 0.10 -2.52 -2.88

19
transition state, 89 kJ/mol above the reactant
C -0.45 2.50 1.35
C -0.32 1.43 0.28
C 0.22 0.12 0.86
C 0.36 -0.98 -0.18
C -0.80 -1.66 -0.53
P -1.13 -2.99 -1.64
C 1.53 -1.06 -0.96
S 1.85 -2.13 -2.22
Cl 2.70 0.22 -0.77
H 0.52 2.73 1.79
H -0.85 3.43 0.93
H -1.11 2.18 2.15
H 0.34 1.77 -0.52
H -1.29 1.24 -0.18
H 1.17 0.30 1.35
H -0.47 -0.24 1.63
H -1.70 -1.20 -0.13
H -0.07 -3.84 -1.26
H 0.24 -2.42 -2.45

19
product, +7 kJ/mol relative to the reactant
C -0.47 2.48 1.39
C -0.29 1.47 0.26
C 0.15 0.11 0.78
C 0.30 -0.91 -0.33
C -0.92 -1.65 -0.65
P -1.22 -3.28 -0.88
C 1.45 -1.02 -1.03
S 1.82 -1.94 -2.48
Cl 2.86 -0.11 -0.57
H 0.47 2.63 1.92
H -0.80 3.44 1.01
H -1.21 2.12 2.11
H 0.45 1.84 -0.45
H -1.23 1.36 -0.29
H 1.09 0.21 1.32
H -0.58 -0.27 1.49
H -1.82 -1.03 -0.61
H 0.13 -3.73 -0.78
H 0.55 -2.31 -2.73

Changing bonds at start, saddle and product (Å; atoms numbered as listed): P6–H19 1.41, 1.69, 2.74; S8–H19 2.86, 1.66, 1.34


CC(C)[C@]1(Br)C[C@H]1F → C=C(C(C)C)C(F)Br

18
reactant, positions in Å
C 1.54 -0.49 -0.36
C 0.61 0.66 0.02
C 0.78 1.03 1.49
C -0.85 0.37 -0.28
Br -1.95 1.94 -0.24
C -1.51 -0.90 0.22
C -1.29 -0.69 -1.25
F -2.38 -0.46 -2.02
H 1.29 -1.40 0.18
H 2.56 -0.22 -0.10
H 1.52 -0.70 -1.43
H 0.88 1.53 -0.59
H 0.18 1.89 1.75
H 0.48 0.19 2.12
H 1.83 1.25 1.70
H -0.90 -1.63 0.73
H -2.53 -0.81 0.56
H -0.55 -1.26 -1.77

18
transition state, 202 kJ/mol above the reactant
C 1.49 -0.76 -0.27
C 0.61 0.45 0.02
C 0.81 0.91 1.46
C -0.86 0.15 -0.28
Br -1.84 2.28 -0.20
C -1.56 -0.78 0.53
C -1.16 -0.17 -1.61
F -2.38 -0.41 -2.01
H 1.23 -1.60 0.38
H 2.53 -0.51 -0.08
H 1.41 -1.11 -1.30
H 0.89 1.27 -0.64
H 0.18 1.77 1.69
H 0.58 0.11 2.17
H 1.85 1.19 1.61
H -1.10 -1.17 1.43
H -2.54 -1.11 0.26
H -0.43 -0.21 -2.41

18
product, -45 kJ/mol relative to the reactant
C 1.59 -0.85 -0.25
C 0.63 0.30 0.06
C 0.82 0.79 1.49
C -0.80 -0.10 -0.21
Br -1.72 2.43 -1.10
C -1.49 -0.98 0.53
C -1.41 0.51 -1.42
F -2.61 -0.05 -1.75
H 1.40 -1.69 0.42
H 2.62 -0.54 -0.12
H 1.46 -1.20 -1.27
H 0.87 1.13 -0.61
H 0.17 1.64 1.71
H 0.60 0.00 2.21
H 1.86 1.11 1.65
H -1.04 -1.43 1.40
H -2.50 -1.25 0.27
H -0.76 0.48 -2.29

Changing bonds at start, saddle and product (Å; atoms numbered as listed): C4–Br5 1.92, 2.35, 2.83; C6–C7 1.49, 2.26, 2.45; Br5–C7 2.89, 2.91, 1.96


C=C/N=C/ON=C → C#N.C=CNC=O (loss of hydrogen cyanide)

13
reactant, positions in Å
C 0.02 2.92 0.78
C -0.02 1.99 -0.18
N 0.03 0.62 0.13
C -0.02 -0.16 -0.85
O -0.00 -1.51 -0.78
N 0.32 -2.00 0.51
C 0.00 -3.23 0.57
H 0.09 2.63 1.82
H -0.02 3.97 0.53
H -0.09 2.28 -1.23
H -0.13 0.13 -1.90
H -0.47 -3.75 -0.26
H 0.24 -3.73 1.49

13
transition state, 115 kJ/mol above the reactant
C -1.30 1.81 0.83
C -0.51 1.33 -0.14
N 0.52 0.42 0.13
C 1.18 -0.04 -0.93
O 2.02 -0.98 -0.81
N 1.09 -2.56 -0.15
C 0.22 -2.12 0.58
H -1.16 1.50 1.85
H -2.08 2.51 0.60
H -0.65 1.64 -1.18
H 0.93 0.34 -1.93
H 0.15 -0.93 0.67
H -0.46 -2.77 1.12

13
product, -203 kJ/mol relative to the reactant
C -1.40 1.17 0.45
C -0.44 1.21 -0.48
N 0.74 0.48 -0.42
C 1.68 0.50 -1.41
O 2.68 -0.18 -1.42
N 0.15 -1.83 1.65
C -0.51 -2.76 1.84
H -1.30 0.55 1.33
H -2.29 1.76 0.31
H -0.53 1.83 -1.36
H 1.42 1.21 -2.21
H 0.88 -0.18 0.34
H -1.13 -3.61 2.01

Bond lengths, start to saddle to product (Å; atoms in order): O5–N6 1.42, 1.95, 4.31; C7–H12 1.08, 1.20, 3.29; N3–H12 4.42, 1.50, 1.01